Calculated reactions, lowest barriers found (gas phase, electronic energies; ±0.8 kcal/mol)

Start: B[C@H]1CPC=C(CC)[C@@H](C)C1

| product | barrier (kcal/mol) | reaction energy (kcal/mol) | kind |
|---|---|---|---|
| BC(=C)CPC/C(=C\C)CC | 45.1 | +12.3 |  |